[1,3] hydrogen shift, calculated (gas phase, electronic energies; closed-shell steps only; machine-learned potential)

(barrier, reaction energy; kcal/mol)
[BH3-]N=C=CC=[OH+] | B/N=C\C=C\O | 25.5 ± 0.4 | -17.1 ± 0.4
CC#C/C(O)=C(/N)O | CC#C/C(O)=C(/[NH3+])[O-] | 43.4 ± 0.6 | +24.2 ± 0.6
C=C1NC(=O)C(C#N)[SiH2]1 | C=C1N=C(O)C(C#N)[SiH2]1 | 48.0 ± 0.6 | +11.0 ± 0.6
C#CC(N)=C=C(C)N | C#C/C(N)=C\C(=C)N | 54.5 ± 0.6 | -16.4 ± 0.6
CCC(C)(CBr)C(C)=S | C=C(S)C(C)(CC)CBr | 59.2 ± 0.6 | +4.4 ± 0.6
O=CCC(=O)C(O)O | O=C(/C=C/O)C(O)O | 61.0 ± 0.4 | +2.8 ± 0.3
CCOC(C=O)SS | CCO/C(=C/O)SS | 67.0 ± 0.6 | +5.5 ± 0.6
C=NN=C=NC1=CCNC1=C | C=NN=C=NC1=CCN=C1C | 67.2 ± 0.8 | -9.1 ± 0.8
COC1(S)CC(=S)C1=O | COC1(S)C=C(S)C1=O | 71.1 ± 0.6 | -1.9 ± 0.6
CNN(COC)C(C)=O | C=C([O-])[NH+](COC)NC | 73.6 ± 0.6 | +39.1 ± 0.6